Computed reactions and their energies (gas phase, no zero-point energy; reactants and products apart; closed-shell steps only)

{
  "reactant": "CC(=O)COCOCc1ccccc1",
  "reactions_kcal_mol": [
    {
      "product": "C=C(C)O.O=COCc1ccccc1",
      "reaction_energy": -3.5,
      "error": 0.6
    }
  ]
}

---

{
  "reactant": "COCOCc1ccccc1",
  "reactions_kcal_mol": [
    {
      "product": "C=C1C=CC=CC1.COC=O",
      "reaction_energy": 19.5,
      "error": 0.4
    },
    {
      "product": "COC.O=Cc1ccccc1",
      "reaction_energy": 8.6,
      "error": 0.5
    },
    {
      "product": "COC=O.Cc1ccccc1",
      "reaction_energy": -12.6,
      "error": 0.4
    },
    {
      "product": "C=O.COCc1ccccc1",
      "reaction_energy": 17.2,
      "error": 0.4,
      "type": "loss of formaldehyde"
    },
    {
      "product": "CO[C@@H]1OCC2=CCC=C[C@H]21",
      "reaction_energy": 16.4,
      "error": 0.5
    }
  ]
}

---

{
  "reactant": "CN.COCOCN(C)C",
  "reactions_kcal_mol": [
    {
      "product": "CN(C)CO.C[NH2+][CH-]OC",
      "reaction_energy": 59.8,
      "error": 0.7
    },
    {
      "product": "CNC.CNCOCOC",
      "reaction_energy": 3.9,
      "error": 0.7
    }
  ]
}

---

{
  "reactant": "O=CC/C=C\\C1CC1",
  "reactions_kcal_mol": [
    {
      "product": "C=C/C=C\\CCC=O",
      "reaction_energy": -9.7,
      "error": 0.3
    }
  ]
}

---

{
  "reactant": "CC1(C)OC1=S",
  "reactions_kcal_mol": [
    {
      "product": "CC1(C)SC1=O",
      "reaction_energy": -15.1,
      "error": 0.4,
      "type": "[1,3] shift of a group"
    },
    {
      "product": "CC(C)=O.[C-]#[S+]",
      "reaction_energy": 21.7,
      "error": 0.4,
      "type": "retro-[2+1] cycloaddition"
    },
    {
      "product": "CC(=O)C(C)=S",
      "reaction_energy": -17.2,
      "error": 0.4
    }
  ]
}

---

{
  "reactant": "NC(=O)/C=C/C(C=O)C(F)F",
  "reactions_kcal_mol": [
    {
      "product": "N=C(O)/C=C/C(C=O)C(F)F",
      "reaction_energy": 10.4,
      "error": 0.8,
      "type": "[1,3] hydrogen shift"
    },
    {
      "product": "F.NC(=O)/C=C/C(C=O)=C\\F",
      "reaction_energy": 10.8,
      "error": 0.8,
      "type": "loss of hydrogen fluoride"
    },
    {
      "product": "NC(O)=C=CC(C=O)C(F)F",
      "reaction_energy": 37.8,
      "error": 0.8,
      "type": "[1,3] hydrogen shift"
    },
    {
      "product": "N/C(O)=C/C=C(\\C=O)C(F)F",
      "reaction_energy": 11.3,
      "error": 0.8,
      "type": "[1,5] hydrogen shift"
    },
    {
      "product": "C=CC(C=O)C(F)F.N=C=O",
      "reaction_energy": 17.6,
      "error": 0.8,
      "type": "loss of isocyanic acid"
    }
  ]
}

---

{
  "reactant": "CP(C)/C=C\\C(Cl)C=O",
  "reactions_kcal_mol": [
    {
      "product": "CP(C)/C=C\\C=C=O.Cl",
      "reaction_energy": 10.7,
      "error": 0.6,
      "type": "loss of hydrogen chloride"
    },
    {
      "product": "CP(C)C1C=C(Cl)CO1",
      "reaction_energy": 0.1,
      "error": 0.6
    },
    {
      "product": "C.C/P=C/C=C(/Cl)C=O",
      "reaction_energy": 17.8,
      "error": 0.6,
      "type": "loss of methane"
    },
    {
      "product": "C.C/P=C/C=C(\\Cl)C=O",
      "reaction_energy": 15.2,
      "error": 0.6,
      "type": "loss of methane"
    },
    {
      "product": "CP(C)/C=C\\C(Cl)=C/O",
      "reaction_energy": 3.9,
      "error": 0.6,
      "type": "[1,3] hydrogen shift"
    }
  ]
}

---

{
  "reactant": "C[C@@H]1CC(=C=O)[C@H]1N",
  "reactions_kcal_mol": [
    {
      "product": "CC(C=[NH2+])CC#C[O-]",
      "reaction_energy": 37.0,
      "error": 0.6,
      "type": "ring opening"
    },
    {
      "product": "CC(C=N)CC=C=O",
      "reaction_energy": -8.9,
      "error": 0.6
    },
    {
      "product": "C/C(=C\\N)CC=C=O",
      "reaction_energy": -7.2,
      "error": 0.6
    }
  ]
}

---

{
  "reactant": "NCC#CC(=O)ON",
  "reactions_kcal_mol": [
    {
      "product": "NC=C=C=C(O)ON",
      "reaction_energy": 28.3,
      "error": 0.6,
      "type": "[1,5] hydrogen shift"
    },
    {
      "product": "NOC(O)=C=C1CN1",
      "reaction_energy": 45.3,
      "error": 0.6
    },
    {
      "product": "NCC#CC1(O)NO1",
      "reaction_energy": 22.9,
      "error": 0.6
    },
    {
      "product": "C#CC(=O)ON.C=N",
      "reaction_energy": 26.2,
      "error": 0.6
    },
    {
      "product": "NC=C=C=C=O.NO",
      "reaction_energy": 40.1,
      "error": 0.6
    }
  ]
}

---

{
  "reactant": "C=CC(C=O)Cc1ccccc1",
  "reactions_kcal_mol": [
    {
      "product": "O=C[C@@H]1CC2=C[C@H]3C=C[C@@H]2[C@@H]1C3",
      "reaction_energy": 28.4,
      "error": 0.5
    },
    {
      "product": "O=C[C@@H]1CC2=C[C@@H]3C=C[C@H]2C[C@@H]31",
      "reaction_energy": 58.7,
      "error": 0.5
    },
    {
      "product": "C=C1[C@@H]2C=CCC=C2C[C@H]1C=O",
      "reaction_energy": 17.3,
      "error": 0.5
    },
    {
      "product": "O=C[C@@H]1C=C[C@@H]2C=CCC(=C2)C1",
      "reaction_energy": 48.8,
      "error": 0.5
    }
  ]
}

---

{
  "reactant": "CC#CC(N)Cl",
  "reactions_kcal_mol": [
    {
      "product": "CC#CC=N.Cl",
      "reaction_energy": 13.9,
      "error": 0.4,
      "type": "loss of hydrogen chloride"
    },
    {
      "product": "C=C=C=C(N)Cl.[H][H]",
      "reaction_energy": 43.5,
      "error": 0.4,
      "type": "loss of hydrogen"
    }
  ]
}

---

{
  "reactant": "CC(=O)OCOCOCCN",
  "reactions_kcal_mol": [
    {
      "product": "C=O.CC(=O)OCOCCN",
      "reaction_energy": 16.6,
      "error": 0.8,
      "type": "loss of formaldehyde"
    },
    {
      "product": "C=CN.CC(=O)OCOCO",
      "reaction_energy": 7.6,
      "error": 0.8
    },
    {
      "product": "CC(=O)OC=O.COCCN",
      "reaction_energy": 7.7,
      "error": 0.8
    },
    {
      "product": "CC(=O)OCOC=O.CCN",
      "reaction_energy": -9.1,
      "error": 0.8
    }
  ]
}